Isomers, calculated energies in kJ/mol (gas phase, no zero-point energy; best shapes found; from a machine-learned potential)

C=N[C@@H](C)[C@](O)(S)[C@H](C)O < C[C@@H]1ON(C)[C@@H](C)[C@]1(O)S < CCON(C)C(C)C(=O)S < C=C[C@@](O)(S)[C@H](C)N(C)O
0, 100 ± 3, 108 ± 3, 171 ± 3

CC(O)N(C)C#N < CN(C)C(O)C#N < CC(C#N)N(C)O
0, 27 ± 2, 128 ± 2

C/C(=N/C(=O)F)NN=S < CC(=N/C(=O)F)/N=N/S < C/C(N=C=O)=N/N(F)S
0, 26 ± 3, 194 ± 3

O=NC(=O)C(=O)O < O=C1ON(O)C1=O < O=NC1(O)OC1=O < O=[NH+]C(=O)C(=O)[O-]
0, 82 ± 9, 98 ± 9, 113 ± 9

C=C/N=C(/C)N < C/C=N\C(C)=N < C=CNC(=C)N
0, 6 ± 2, 37 ± 2

CC(O)C(=O)N(C)O < C=CC(O)(O)N(C)O < C[C@@H]1O[C@@]1(O)N(C)O
0, 75 ± 2, 119 ± 2